Calculated reaction energies (gas phase, electronic energies; reactants and products apart; ±0.5 kcal/mol)

Start: C[C@@]1(Cl)C[C@@]1(O)Cl
* C=C(C)C(=O)Cl.Cl, ΔE -12.7 kcal/mol  (loss of hydrogen chloride)
* C=C(O)C(C)(Cl)Cl, ΔE -9.4 kcal/mol
* CC1(Cl)CC1=O.Cl, ΔE +21.3 kcal/mol  (loss of hydrogen chloride)
* CC1(Cl)C=C1O.Cl, ΔE +35.1 kcal/mol  (loss of hydrogen chloride)
* C=C1CC1(O)Cl.Cl, ΔE +30.5 kcal/mol  (loss of hydrogen chloride)
* CC1=CC1(O)Cl.Cl, ΔE +32.5 kcal/mol  (loss of hydrogen chloride)
* CC(Cl)CC(=O)Cl, ΔE -29.4 kcal/mol

Start: COC(=O)CCc1ccccc1.O=CO
* COC(O)(CCc1ccccc1)OC=O, ΔE +3.9 kcal/mol  (addition)

Start: C=[N+](C)[O-].CC(=O)NCOC(C)=O
* CC(=O)OCN(CN(C)O)C(C)=O, ΔE -14.0 kcal/mol  (addition)
* C=N.CC(=O)OCN(C)OC(C)=O, ΔE +10.6 kcal/mol